Loss of hydrogen fluoride: 15 computed examples (electronic energies, gas phase; products apart; closed-shell steps only; from a machine-learned potential, ±0.6 kcal/mol)

(reaction energy; kcal/mol)
COCCN(F)C#CN | COCCN=C=C=N.F | -31
C=NC(C)(C)C(O)F | C=NC(C)(C)C=O.F | 14
CC(C)OC(C)(F)C(=O)S | C=C(OC(C)C)C(=O)S.F | 19
CC[C@]1(F)C[C@@H]2ON2C1=S | CCC1=CC2ON2C1=S.F | 9
C=C[C@](C)(CO)[C@@H](C)F | C=CC(C)(C=C)CO.F | 19
C[C@H]1CC[C@@H](F)[C@@H]1F | C[C@H]1CC=C[C@@H]1F.F | 12
C=C(F)[C@H]1SN(C)C[C@@H]1F | C=C(F)C1=CCN(C)S1.F | 8
C=C(C)CC(C)=C=CF | C#C/C(C)=C/C(=C)C.F | 8
N#CC[C@H]1O[C@H]1CF | C=C1OC1CC#N.F | 17
C=C(F)[C@H]1SN(C)C[C@@H]1F | C#C[C@H]1SN(C)C[C@@H]1F.F | 28
C#CC1C[O+]1[B-](F)(F)F | C#C[C@H]1O[C@H]1B(F)F.F | 44
O=C(O)C#CC1=CC(F)C1 | F.O=C(O)C#CC1=CC=C1 | 47
C=CC[C@H]1O[C@H]1C(F)F | C=CCC1O/C1=C/F.F | 31
FC(F)(F)[C@H]1O[C@@H]1Cc1ccccc1 | F.FC(F)=C1OC1Cc1ccccc1 | 45
FC1=C/C(=N/S)CCC1 | F.S/N=C1/C=C=CCC1 | 57